Loss of ethanol, calculated reaction energy (electronic energies, gas phase; products apart; closed-shell steps only; machine-learned potential, ±0.6 kcal/mol)

(reaction energy; kcal/mol)
CCOC(C)=C=N[SiH2]OC | C=C=C=N[SiH2]OC.CCO | 27.1
CCOC(CN)CPC | CCO.CPC/C=C\N | 11.1
C=CC(=O)N(C)OCC | C=CC(=O)N=C.CCO | -9.9
CCOC1(Cl)C=C1CC | C/C=C1C=C/1Cl.CCO | 33.2
CCOC(CN)CPC | CCO.CP/C=C/CN | 16.8